Computed reactions, easiest found (gas phase, electronic energies; reactants and products apart; closed-shell steps only; from a machine-learned potential)

F.FC1CO1
* OC(F)CF, barrier 41.8 ± 0.4 kcal/mol, reaction energy -28.8 ± 0.3 kcal/mol
* OCC(F)F, barrier 44.0 ± 0.4 kcal/mol, reaction energy -28.5 ± 0.3 kcal/mol
* CO[C]F.F, barrier 55.4 ± 0.3 kcal/mol, reaction energy 21.9 ± 0.3 kcal/mol

---

C[C@@H]1CS[C@@H](C#N)OCC1=N
* CC(C=S)C(=N)COC=C=N, barrier 59.5 ± 0.8 kcal/mol, reaction energy 43.0 ± 0.8 kcal/mol
* CCCSC(C#N)OCC#N, barrier 102.4 ± 0.8 kcal/mol, reaction energy 5.0 ± 0.8 kcal/mol